Isomers by computed energy, eV (electronic energies, gas phase; best shapes found)

CC1=N[C@H](C)O[Si@]1(N)SCl  0.00
CC1=NCCO[Si]1(Cl)SN  0.21 ± 0.03
CC1=NCCO[Si]1(N)SCl  0.40 ± 0.03
C=C1NCCO[Si]1(N)SCl  0.52 ± 0.03
C=C/N=C(/C)[Si](N)(O)SCl  0.68 ± 0.03
C/C=N/CCO[Si](=N)SCl  2.42 ± 0.03

CP(C)C(CS(C)(=O)=O)C(=O)[O-]  0.00
CP(C)/C(CS(C)(=O)=O)=C(/[O-])O  0.53 ± 0.04
COC(=O)C(CS(=O)[O-])P(C)C  0.78 ± 0.04

CC(=O)C(=O)C=C=O  0.00
CC(=O)C#CC(=O)O  0.76 ± 0.02
CC(=O)C(O)=C=C=O  0.89 ± 0.01
CC(=O)C(=O)C#CO  1.79 ± 0.01
C=C(O)C(=O)C#CO  1.92 ± 0.01

CC(=O)C(C)C(N)=O  0.00
CC(CC=O)C(N)=O  0.23 ± 0.02
C/C(=C/CO)C(N)=O  0.72 ± 0.02
C[C@H](C(N)=O)[C@H]1CO1  1.22 ± 0.02
C[C@H](C(=N)O)[C@H]1CO1  1.79 ± 0.02
C/C=C(\N)OCC=O  1.86 ± 0.02
C/C(=C(\N)O)C1CO1  2.09 ± 0.02
C/C(=C(/[NH3+])[O-])C1CO1  2.97 ± 0.02

C=C(NCC)C(=N)OC  0.00
C=C([N-]CC)C(=[NH2+])OC  1.52 ± 0.03
CC/N=C1\CC1(N)OC  1.55 ± 0.03

C=CNC1SNC1=O  0.00
C=C1NC(SN)C1=O  0.43 ± 0.02
CC1=C([O-])C([S+]=N)N1  1.90 ± 0.09
C=C1N2[C@H](SN)[C@]12O  2.18 ± 0.02

BN(CC)CCC#N  0.00
C=[N+]([BH2-]C)CCC#N  1.05 ± 0.02
C=C=NC[N+](=C)[BH2-]C  2.39 ± 0.02
C=[N+]([BH2-]C)CC1C=N1  2.95 ± 0.02

CC1NCNCC1=O  0.00
CC1=NCOC1CN  0.08 ± 0.02
CC1(CN)C=NCO1  0.20 ± 0.02
CC1NCO/C1=C\N  0.38 ± 0.02
C=NC(C)C(=O)CN  0.44 ± 0.02
C=N/C(C)=C(/O)CN  0.54 ± 0.03
CC1=C(CN)OCN1  0.56 ± 0.02
C=NC(C)/C(O)=C\N  0.86 ± 0.02
C=[NH+]C(C)/C([O-])=C\N  2.29 ± 0.02

CC#CCC(C(=O)[O-])C(C)C  0.00
CC1=[C-]CC(C(C)C)C(=O)O1  1.00 ± 0.03
CC#CC/C(=C(/[O-])O)C(C)C  1.03 ± 0.02
CC#CC/C=C(/[O-])OC(C)C  1.47 ± 0.02
C=C=C(C)O/C([O-])=C\C(C)C  1.63 ± 0.02
CC#CCC([CH-]C)C(=O)OC  3.13 ± 0.02

C/N=N/C[Si](O)(CF)NC  0.00
CN[Si]1(CF)CNNCO1  0.14 ± 0.03
C=NNC[Si](O)(CF)NC  0.15 ± 0.03
[CH]NNC[Si](O)(CF)NC  1.90 ± 0.03